[1,4] hydrogen shift, calculated barrier and reaction energy (gas phase, electronic energies; closed-shell steps only)

(barrier, reaction energy; kcal/mol)
- C=C=NC(OC)C(=O)O → CC#[N+]/C(OC)=C(\[O-])O: 56 ± 1, 15 ± 1
- C=CC1=CSCC(C)N1 → C/C=C1/C=[S+]CC(C)[N-]1: 62 ± 1, 40 ± 2
- CP/C(OP)=C(/C)NS → CPC(OP)/C(C)=[NH+]/[S-]: 54 ± 1, -1 ± 1
- CP(C)/C=C\S → C[PH](C)=CC=S: 17 ± 1, 6 ± 1
- NC#CSNCN → N/C=[C-]/[S+]=N/CN: 53 ± 1, 20 ± 1
- C=C=C(S)N(C)O → C=C/C(S)=[N+](/C)[O-]: 19 ± 1, -21 ± 1
- O=C1CC=C1S → [OH+]=C1CC=C1[S-]: 30 ± 1, 29 ± 1
- CN[C@@](O)(C=O)[C@@H](C)S → C[NH2+][C@@](O)(C=O)[C@@H](C)[S-]: 14 ± 1, 12 ± 1
- CC/C(C)=C(/N=N)N(N)N → CC/C(C)=C(/N[NH-])[N+](=N)N: 60 ± 2, 40 ± 2
- CCSC#CC(C)O → C/C=[S+]\[C-]=C\C(C)O: 69 ± 1, 33 ± 1
- O=C=C1C2CN12 → [O-]/C=C1\C2C=[N+]12: 52 ± 1, 24 ± 1
- C/C=C/C(C)(C#CSO)CC → C/C=C/C(C)(C=C=S=O)CC: 58 ± 1, -2 ± 1